Loss of carbon monoxide, calculated (electronic energies, gas phase; products apart; closed-shell steps only)

reaction energy in kJ/mol
O=C(F)[Si]1(Cl)C=CCC1 → F[Si]1(Cl)C=CCC1.[C-]#[O+]: -143 ± 3
CCC(C)(C)C(=O)B(C)O → CCC(C)(C)B(C)O.[C-]#[O+]: 16 ± 3
CC1(Br)COC(=O)C1=O → CC1(Br)COC1=O.[C-]#[O+]: 48 ± 3
O=C(Cl)SC=S → S=CSCl.[C-]#[O+]: 51 ± 2
O=COC1(S)CC1 → OC1(S)CC1.[C-]#[O+]: 41 ± 2
O=C[C@@H]1C[C@H]1P → PC1CC1.[C-]#[O+]: 19 ± 2
C[C@]1(C(=O)F)C[C@H](O)C1 → C[C@]1(F)C[C@H](O)C1.[C-]#[O+]: 68 ± 3
CO/C(COC(C)=O)=N/CC(F)F → COC/C(=N\CC(F)F)OC.[C-]#[O+]: 119 ± 4
CO/C(COC(C)=O)=N/CC1CCC1 → COC/C(=N\CC1CCC1)OC.[C-]#[O+]: 121 ± 4
CO/C(CCCl)=N/CCC(=O)O → CO/C(CCCl)=N/CCO.[C-]#[O+]: 108 ± 4